Computed activation energies (gas phase, electronic energies; relative to separate molecules; closed-shell steps only; from a machine-learned potential, ±0.9 kcal/mol)

**C=CC(=C)NC.N[C@@H]1C[C@H]1Br**
- CN/C(C)=C\C[C@@]1(Br)C[C@H]1N: Ea = 62.5 kcal/mol  (addition)
**CC#C[C@H]1C=C[C@@H](N(C)C)C=C1**
- C=NC.CC#CC1C=CC=CC1: Ea = 48.4 kcal/mol
- CC#C[C@@H]1[C@@H]2C=C(N(C)C)C[C@H]12: Ea = 62.4 kcal/mol
- C=C=C1[C@H]2C=C[C@@H](N(C)C)C[C@@H]12: Ea = 65.5 kcal/mol
**O=C(N=C=S)N1CC=CC1**
- C1=CCN=C1.O=C=NC=S: Ea = 47.5 kcal/mol